O=C(O)CO with 7 partners: lowest calculated barriers found (gas phase, electronic energies; reactants and products apart; machine-learned potential)

hydrogen bromide: OCC(O)(O)Br, barrier 1.11 ± 0.02 eV, ΔE 0.20 ± 0.02 eV
vinyl alcohol: CC(O)OC(=O)CO, barrier 1.09 ± 0.01 eV, ΔE -1.01 ± 0.01 eV
formonitrile oxide: O=C(CO)O/C=N\O, barrier 0.48 ± 0.02 eV, ΔE -0.99 ± 0.02 eV
ethanol: CCOC(O)(O)CO, barrier 1.61 ± 0.02 eV, ΔE -0.12 ± 0.01 eV
methylamine: CNC(=O)CO.O, barrier 1.27 ± 0.02 eV, ΔE -0.29 ± 0.02 eV
nitrone: C=[N+]([O-])CC(O)(O)CO, barrier 1.46 ± 0.03 eV, ΔE -0.24 ± 0.03 eV
hydrogen cyanide: N=COC(=O)CO, barrier 1.03 ± 0.02 eV, ΔE -0.08 ± 0.02 eV